Calculated reactions, lowest barriers found (gas phase, electronic energies; reactants and products apart; closed-shell steps only)

Reactant: C=C(C)C(C)(NCN)SC
Product: C=C(C)/C(C)=N/CN.CS
Barrier: 38 ± 1 kcal/mol
Reaction energy: 12 ± 1 kcal/mol

Reactant: C=C(C)C(C)(NCN)SC
Product: CSC(C)=C(C)C.N=CN
Barrier: 49 ± 1 kcal/mol
Reaction energy: 1 ± 1 kcal/mol

Reactant: C=C(C)C(C)(NCN)SC
Product: C=C(C)C(C)(N)SC.C=N
Barrier: 58 ± 1 kcal/mol
Reaction energy: 16 ± 1 kcal/mol

Reactant: CN/C(Cl)=C(\O)CBr
Product: CN=C=C(O)CBr.Cl
Barrier: 44 ± 1 kcal/mol
Reaction energy: 29 ± 1 kcal/mol

Reactant: CN/C(Cl)=C(\O)CBr
Product: C/N=C(\Cl)C(=O)CBr.[H][H]
Barrier: 71 ± 1 kcal/mol
Reaction energy: 22 ± 1 kcal/mol

Reactant: C#CC1(O)CCCCC1
Product: OC=C=C1CCCCC1
Barrier: 74 ± 1 kcal/mol
Reaction energy: 0 ± 1 kcal/mol

Reactant: C#CC1(O)CCCCC1
Product: C#CC1=CCCCC1.O
Barrier: 74 ± 1 kcal/mol
Reaction energy: 10 ± 1 kcal/mol

Reactant: C#CC1(O)CCCCC1
Product: C#C.O=C1CCCCC1
Barrier: 76 ± 1 kcal/mol
Reaction energy: 14 ± 1 kcal/mol

Reactant: C#CC1(O)CCCCC1
Product: OC1=CC12CCCCC2
Barrier: 87 ± 2 kcal/mol
Reaction energy: 19 ± 1 kcal/mol

Reactant: C#CC1(O)CCCCC1
Product: C#CC(=O)CCCCC
Barrier: 90 ± 1 kcal/mol
Reaction energy: 11 ± 1 kcal/mol

Reactant: CSC(S)CO.F/C(S)=C1\CN1
Product: CS[C@H](S)CO[C@]1([C@H](F)S)CN1
Barrier: 49 ± 1 kcal/mol
Reaction energy: -32 ± 1 kcal/mol

Reactant: S=CP(CBr)[C@H]1CC=C[Si@@H]1S
Product: S[Si]1=C[C@H]2C[C@@H]1P(CBr)CS2
Barrier: 32 ± 1 kcal/mol
Reaction energy: 8 ± 1 kcal/mol

Reactant: S=CP(CBr)[C@H]1CC=C[Si@@H]1S
Product: S[C@@H]1S[Si@H]2C=CC[C@@H]2P1CBr
Barrier: 44 ± 1 kcal/mol
Reaction energy: -1 ± 1 kcal/mol

Reactant: S=CP(CBr)[C@H]1CC=C[Si@@H]1S
Product: S=CP(CBr)CC/C=C\[SiH]=S
Barrier: 54 ± 1 kcal/mol
Reaction energy: 19 ± 1 kcal/mol

Reactant: S=CP(CBr)[C@H]1CC=C[Si@@H]1S
Product: S=CP(CBr)[C@H]1CC[C@@H]2S[Si@H]12
Barrier: 59 ± 1 kcal/mol
Reaction energy: 11 ± 1 kcal/mol

Reactant: C/C(Cl)=N\C(C)N(C)C
Product: C=C(Cl)[N-]C(C)[NH+](C)C
Barrier: 34 ± 1 kcal/mol
Reaction energy: 32 ± 1 kcal/mol

Reactant: CNS[C@]1(C(C)=O)C[C@@H]1F
Product: CNC(F)CC(=S)C(C)=O
Barrier: 46 ± 1 kcal/mol
Reaction energy: -22 ± 1 kcal/mol

Reactant: CNS[C@]1(C(C)=O)C[C@@H]1F
Product: C=N.CC(=O)C(=S)C(C)F
Barrier: 63 ± 1 kcal/mol
Reaction energy: 4 ± 1 kcal/mol

Reactant: CNS[C@]1(C(C)=O)C[C@@H]1F
Product: CNSC1(C(C)=O)C=C1.F
Barrier: 83 ± 1 kcal/mol
Reaction energy: 37 ± 1 kcal/mol

Reactant: CC1=COC(C)(C)N=C1Cl
Product: CC(C)=N/C(Cl)=C(/C)C=O
Barrier: 19 ± 1 kcal/mol
Reaction energy: 9 ± 1 kcal/mol

Reactant: CC1=COC(C)(C)N=C1Cl
Product: CC1=NC(Cl)=C(C)C(C)O1
Barrier: 65 ± 1 kcal/mol
Reaction energy: -3 ± 1 kcal/mol